Calculated relative energies of isomers, eV (gas phase, electronic energies; best shapes found; ±0.02 eV)

| isomer | energy |
|---|---|
| C=C(N=N)N=C=O | 0.00 |
| O=C=NC1=NNC1 | 0.17 |
| O=C/N=C1\CN=N1 | 1.01 |
| O=C1CNN=C=N1 | 1.23 |
| O=C=NC1=[NH+][N-]C1 | 1.44 |

| isomer | energy |
|---|---|
| C[C@@]12COC[C@@](F)(N1)OC2 | 0.00 |
| CC1(CO)COCC(F)=N1 | 0.19 |
| C=C(F)NC(C)(C=O)CO | 0.69 |